Calculated start, saddle point and product (gas phase, electronic energies; ±0.8 kcal/mol)

C=C(O)/C(O)=N/C(=O)C(C)C → C=C(O)C(=O)/N=C(\O)C(C)C ([1,5] hydrogen shift)

22
reactant, positions in Å
C -1.4 -2.8 1.5
C -0.5 -2.1 2.1
O -0.0 -2.5 3.3
C 0.1 -0.9 1.6
O 0.9 -0.3 2.4
N -0.3 -0.4 0.4
C 0.3 0.8 -0.0
O 1.1 1.4 0.6
C -0.2 1.2 -1.4
C 0.2 2.6 -1.7
C 0.4 0.3 -2.4
H -1.8 -3.8 1.9
H -1.8 -2.5 0.5
H 0.6 -1.9 3.6
H 1.2 0.5 1.9
H -1.3 1.1 -1.4
H -0.3 3.3 -0.9
H -0.2 2.9 -2.6
H 1.3 2.8 -1.6
H 0.1 -0.8 -2.2
H 0.1 0.5 -3.4
H 1.5 0.3 -2.4

22
transition state, 1.3 kcal/mol above the reactant
C -1.4 -2.9 1.5
C -0.5 -2.1 2.2
O -0.0 -2.5 3.4
C 0.0 -0.9 1.6
O 0.9 -0.3 2.3
N -0.4 -0.5 0.4
C 0.2 0.7 -0.0
O 1.1 1.3 0.7
C -0.2 1.2 -1.4
C 0.2 2.6 -1.6
C 0.4 0.3 -2.4
H -1.8 -3.8 1.9
H -1.8 -2.5 0.5
H 0.6 -1.8 3.6
H 1.2 0.6 1.7
H -1.3 1.1 -1.4
H -0.2 3.3 -0.8
H -0.1 3.0 -2.6
H 1.3 2.8 -1.6
H 0.1 -0.8 -2.3
H 0.1 0.6 -3.4
H 1.5 0.3 -2.4

22
product, -3.1 kcal/mol relative to the reactant
C -2.0 -2.3 1.9
C -0.8 -1.9 2.4
O -0.3 -2.3 3.6
C 0.1 -0.9 1.7
O 1.1 -0.6 2.3
N -0.4 -0.5 0.5
C 0.4 0.4 -0.2
O 1.6 0.8 0.2
C -0.0 0.9 -1.5
C -0.1 2.4 -1.5
C 1.0 0.4 -2.6
H -2.6 -3.0 2.4
H -2.3 -1.9 0.9
H 0.5 -1.8 3.7
H 1.7 0.4 1.1
H -1.0 0.4 -1.8
H -0.8 2.7 -0.8
H -0.4 2.7 -2.5
H 0.8 2.8 -1.3
H 1.1 -0.7 -2.6
H 0.7 0.7 -3.6
H 2.0 0.8 -2.4

Changing bonds at start, saddle and product (Å; atoms numbered as listed): O5-H15 1.01, 1.16, 1.63; O8-H15 1.54, 1.24, 0.99


CC1=C(C)OC(C)CO1 → C=CC.CC(=O)C(C)=O (retro-[4+2] cycloaddition)

21
reactant, positions in Å
C -1.3 1.9 1.1
C -0.4 0.9 0.3
C 0.4 -0.1 0.9
C 0.5 -0.4 2.3
O 1.1 -0.9 0.1
C 0.8 -0.9 -1.3
C -0.4 -1.7 -1.6
C 0.7 0.6 -1.7
O -0.4 1.2 -1.0
H -2.3 1.8 0.6
H -1.4 1.6 2.1
H -0.9 2.9 0.9
H 0.0 -1.4 2.5
H 1.5 -0.5 2.6
H -0.0 0.3 3.0
H 1.7 -1.3 -1.8
H -0.3 -2.7 -1.3
H -0.6 -1.7 -2.7
H -1.3 -1.2 -1.1
H 1.6 1.1 -1.4
H 0.5 0.7 -2.8

21
transition state, 53.5 kcal/mol above the reactant
C -0.7 2.2 1.4
C -0.9 0.9 0.6
C -0.3 -0.3 1.1
C 0.4 -0.5 2.4
O -0.2 -1.2 0.2
C 0.7 -0.7 -1.5
C 0.2 -1.9 -2.2
C 0.2 0.6 -1.8
O -1.2 1.0 -0.6
H -1.5 2.9 1.2
H -0.7 2.0 2.5
H 0.2 2.7 1.1
H 0.3 -1.6 2.7
H 1.4 -0.2 2.3
H -0.1 0.1 3.2
H 1.6 -0.8 -1.0
H 0.4 -2.8 -1.7
H 0.8 -2.0 -3.2
H -0.8 -1.9 -2.5
H 0.7 1.4 -1.6
H -0.5 0.6 -2.7

21
product, 10.8 kcal/mol relative to the reactant
C -1.2 1.8 1.3
C -1.6 0.6 0.5
C -0.9 -0.8 1.0
C 0.2 -0.7 2.0
O -1.3 -1.8 0.5
C 1.4 -0.3 -1.5
C 0.8 -1.5 -2.0
C 0.9 1.0 -1.5
O -2.4 0.5 -0.4
H -1.8 2.7 0.8
H -1.4 1.7 2.3
H -0.1 2.0 1.2
H 0.6 -1.7 2.2
H 1.0 -0.1 1.6
H -0.1 -0.2 2.9
H 2.4 -0.4 -1.0
H 0.6 -2.2 -1.3
H 1.3 -1.9 -2.8
H -0.2 -1.2 -2.4
H 1.5 1.8 -1.2
H -0.0 1.2 -2.0

Bond lengths, start to saddle to product (Å; atoms in order): O5-C6 1.43, 1.94, 3.72; C8-O9 1.42, 1.89, 3.52


CS(=O)(=O)c1ccc([SiH3])cc1 → C=S(=O)(O)c1ccc([SiH3])cc1 ([1,3] hydrogen shift)

21
reactant, positions in Å
C 0.9 1.3 0.4
C 1.1 1.2 -1.0
C 0.2 0.3 -1.7
C -0.8 -0.4 -1.0
C -0.9 -0.2 0.4
C -0.0 0.6 1.1
Si 2.4 2.1 -2.0
S -2.1 -1.1 1.3
C -1.2 -2.5 1.9
O -2.4 -0.3 2.5
O -3.1 -1.5 0.4
H 1.6 2.0 0.9
H 0.2 0.2 -2.7
H -1.5 -1.0 -1.5
H -0.1 0.8 2.1
H 3.0 1.2 -3.0
H 3.4 2.6 -1.1
H 1.7 3.2 -2.7
H -1.9 -3.1 2.5
H -0.9 -3.1 1.0
H -0.4 -2.2 2.5

21
transition state, 63.6 kcal/mol above the reactant
C 1.0 1.3 0.4
C 1.1 1.3 -1.0
C 0.2 0.4 -1.7
C -0.7 -0.4 -1.1
C -0.8 -0.3 0.3
C 0.0 0.5 1.1
Si 2.3 2.3 -1.9
S -1.9 -1.4 1.1
C -1.3 -2.8 1.8
O -2.2 -0.7 2.5
O -3.1 -1.6 0.3
H 1.6 2.0 1.0
H 0.3 0.3 -2.8
H -1.4 -1.1 -1.6
H -0.1 0.6 2.1
H 3.0 1.5 -2.9
H 3.2 2.9 -0.9
H 1.6 3.4 -2.6
H -2.0 -1.8 2.9
H -1.5 -3.7 1.3
H -0.3 -2.7 2.1

21
product, 48.1 kcal/mol relative to the reactant
C 1.2 1.0 0.3
C 1.0 1.3 -1.0
C -0.0 0.6 -1.7
C -0.9 -0.2 -1.1
C -0.7 -0.5 0.3
C 0.3 0.1 1.0
Si 2.2 2.4 -1.9
S -1.8 -1.6 1.1
C -1.2 -2.8 2.0
O -2.3 -0.6 2.2
O -2.8 -2.0 0.1
H 2.0 1.5 0.9
H -0.2 0.8 -2.8
H -1.7 -0.7 -1.6
H 0.5 -0.1 2.0
H 3.0 1.7 -3.0
H 3.2 2.9 -0.9
H 1.5 3.5 -2.6
H -2.7 -1.1 2.9
H -1.0 -3.7 1.5
H -0.5 -2.5 2.8

Changing bonds at start, saddle and product (Å; atoms numbered as listed): C9-H19 1.09, 1.57, 2.48; O10-H19 2.83, 1.20, 0.97